Calculated reactions, lowest barriers found (gas phase, electronic energies; products apart; closed-shell steps only)

Reactions of CON1CC1

| product | reaction energy (kcal/mol) | barrier (kcal/mol) | kind |
|---|---|---|---|
| C1=NC1.CO | -5.1 ± 0.4 | 65.9 ± 0.4 | loss of methanol |


Reactions of CC(=O)NN1CC1[Si](C)(C)C

| product | reaction energy (kcal/mol) | barrier (kcal/mol) | kind |
|---|---|---|---|
| C1=NC1.CC(=N)O[Si](C)(C)C | -9.7 ± 0.8 | 54.5 ± 0.8 |  |
| C=NC(OC(C)=N)[Si](C)(C)C | -16.8 ± 0.8 | 61.8 ± 0.8 |  |
| C=C(O)NN1CC1[Si](C)(C)C | 22.8 ± 0.8 | 67.2 ± 0.8 | [1,3] hydrogen shift |
| C.C[Si](C)(C)C1CN1N=C=O | 19.5 ± 0.8 | 83.6 ± 0.8 | loss of methane |


Reactions of SN1CC1

| product | reaction energy (kcal/mol) | barrier (kcal/mol) | kind |
|---|---|---|---|
| C=[N+]([CH2-])S | 25.2 ± 0.3 | 44.1 ± 0.3 | ring opening |
| C/C=N/S | -23.5 ± 0.3 | 50.8 ± 2.0 |  |
| C=CNS | -17.1 ± 0.3 | 55.7 ± 0.3 |  |